Calculated reactions, lowest barriers found (electronic energies, gas phase; reactants and products apart; closed-shell steps only)

{
 "reactant": "BrC1=CCCN1.CCC#CC=O",
 "reactions_kcal_mol": [
  {
   "product": "CCC(=C=C[O-])C1CC[NH+]=C1Br",
   "barrier": 15.1,
   "reaction_energy": 13.1,
   "error": 0.8,
   "type": "addition"
  },
  {
   "product": "CCC(=C=CO)C1CCN=C1Br",
   "barrier": 19.8,
   "reaction_energy": -25.8,
   "error": 0.8,
   "type": "addition"
  },
  {
   "product": "CCC#C[C@H](O)[C@@H]1CCN=C1Br",
   "barrier": 21.1,
   "reaction_energy": -26.1,
   "error": 0.8,
   "type": "addition"
  },
  {
   "product": "CCC#C[C@H](O)[C@@]1(Br)C=CCN1",
   "barrier": 34.7,
   "reaction_energy": -24.3,
   "error": 0.8,
   "type": "addition"
  },
  {
   "product": "CCC#CCOC1CCN=C1Br",
   "barrier": 40.1,
   "reaction_energy": -13.0,
   "error": 0.9,
   "type": "addition"
  },
  {
   "product": "CCC1=C=CO[C@H]2CCN[C@@]12Br",
   "barrier": 40.4,
   "reaction_energy": -5.1,
   "error": 0.9,
   "type": "[4+2] cycloaddition"
  },
  {
   "product": "CC[C@H]1[C@@H]2C[C@@H]3[C@@]1(C=O)[C@]3(Br)N2",
   "barrier": 49.5,
   "reaction_energy": -46.7,
   "error": 2.2
  }
 ]
}

{
 "reactant": "CCNO/C(C)=C/N=N",
 "reactions_kcal_mol": [
  {
   "product": "CC(=O)CN=N.CC=N",
   "barrier": 36.2,
   "reaction_energy": -25.8,
   "error": 0.7
  }
 ]
}

{
 "reactant": "C1CC2COCN2C1",
 "reactions_kcal_mol": [
  {
   "product": "CN1CCCC1C=O",
   "barrier": 65.3,
   "reaction_energy": 0.6,
   "error": 0.6
  },
  {
   "product": "C=C1CCCN1CO",
   "barrier": 85.6,
   "reaction_energy": -0.4,
   "error": 0.6
  },
  {
   "product": "C=NC1CCCOC1",
   "barrier": 90.9,
   "reaction_energy": 7.2,
   "error": 0.6
  }
 ]
}

{
 "reactant": "CC(C)(O)NCC1=CC1",
 "reactions_kcal_mol": [
  {
   "product": "CC(C)=O.NCC1=CC1",
   "barrier": 41.3,
   "reaction_energy": 9.6,
   "error": 0.6,
   "type": "loss of acetone"
  },
  {
   "product": "CC(C)=NCC1=CC1.O",
   "barrier": 51.7,
   "reaction_energy": 12.2,
   "error": 0.6,
   "type": "loss of water"
  },
  {
   "product": "C=C(C)NCC1=CC1.O",
   "barrier": 52.8,
   "reaction_energy": 14.8,
   "error": 0.6,
   "type": "loss of water"
  },
  {
   "product": "C.CC(=O)NCC1=CC1",
   "barrier": 75.3,
   "reaction_energy": -5.8,
   "error": 0.6,
   "type": "loss of methane"
  }
 ]
}

{
 "reactant": "CCC(C)(CC)C(O)F",
 "reactions_kcal_mol": [
  {
   "product": "CCC(C)(C=O)CC.F",
   "barrier": 44.4,
   "reaction_energy": 9.6,
   "error": 0.6,
   "type": "loss of hydrogen fluoride"
  },
  {
   "product": "CCC(=CO)CC.CF",
   "barrier": 108.1,
   "reaction_energy": 32.0,
   "error": 0.6,
   "type": "loss of fluoromethane"
  },
  {
   "product": "C=C.CC[C@H](C)[C@H](O)F",
   "barrier": 113.3,
   "reaction_energy": 25.0,
   "error": 0.7,
   "type": "loss of ethylene"
  }
 ]
}

{
 "reactant": "OCOC1CC=CC1",
 "reactions_kcal_mol": [
  {
   "product": "C=O.OC1CC=CC1",
   "barrier": 47.0,
   "reaction_energy": 16.6,
   "error": 0.3,
   "type": "loss of formaldehyde"
  },
  {
   "product": "C1O[C@H]2CC[C@H](C2)O1",
   "barrier": 59.0,
   "reaction_energy": -7.9,
   "error": 0.4
  },
  {
   "product": "C1=CCC=C1.OCO",
   "barrier": 67.1,
   "reaction_energy": 11.4,
   "error": 0.3
  },
  {
   "product": "O=COC1CC=CC1.[H][H]",
   "barrier": 82.7,
   "reaction_energy": 9.3,
   "error": 0.4,
   "type": "loss of hydrogen"
  }
 ]
}